Computed activation energies (gas phase, no zero-point energy; relative to separate molecules; from a machine-learned potential, ±0.8 kcal/mol)

O=C1C(Cl)C[PH:1]1.SC1=[N:2]CCS1 → SC1=[NH+:2]CCS1.[O-]C1=[P:1]CC1Cl (hydrogen transfer between molecules): broken P1–H3; formed H3–N2; barrier 9.0 kcal/mol

Cl[CH:2]1CPC1=[O:1].S[C:3]1=[N:4]CCS1 → S[C:3]1([O:1]C2=[C:2](Cl)CP2)SCC[NH:4]1 (addition): broken C2–H5; formed O1–C3, H5–N4; barrier 23.0 kcal/mol

C1CSC([SH:3])=N1.ClC1CP[C:2]1=[O:1] → Cl[C@H]1CP[C@@:2]1([OH:1])[S:3]C1=NCCS1 (addition): broken S3–H4; formed O1–H4, C2–S3; barrier 40.8 kcal/mol

C(=[O:3])[OH:4].CC(C)(C)[C:2]1=[CH:1]C(=O)OC1=O → CC(C)(C)[C:2]1([O:3]C=[O:4])C(=O)OC(=O)[CH2:1]1 (addition): broken O4–H5; formed C1–H5, C2–O3; barrier 36.1 kcal/mol

C(=[O:3])[OH:4].CC(C)(C)[C:2]1=[CH:1]C(=O)OC1=O → CC(C)(C)[C@H:2]1C(=O)OC(=O)[C@@H:1]1[O:3]C=[O:4] (addition): broken O4–H5; formed C1–O3, C2–H5; barrier 41.3 kcal/mol